Lowest calculated barriers found (gas phase, electronic energies; relative to separate molecules; products apart, ions in contact; closed-shell steps only)

Reactions of C=C/C(=C\C(C)(C)CO)CCl

| product | barrier (kcal/mol) | reaction energy (kcal/mol) | kind |
|---|---|---|---|
| C=CC(C=C(C)C)CCl.C=O | 47.4 ± 0.8 | +18.9 ± 0.8 | loss of formaldehyde |

Reactions of C=CN(C)N=S.O=C=C(F)NCl

| product | barrier (kcal/mol) | reaction energy (kcal/mol) | kind |
|---|---|---|---|
| CN(N=S)C(Cl)CC(=O)C(=N)F | 8.7 ± 0.8 | -77.1 ± 0.8 |  |
| C=CN(C)NSC(=O)/C(F)=N/Cl | 14.4 ± 0.9 | -40.5 ± 0.8 | addition |

Reactions of C1=C2OCP2S1.CN1PC1O

| product | barrier (kcal/mol) | reaction energy (kcal/mol) | kind |
|---|---|---|---|
| CN1[C@H](O)P1[C@]12CSP1CO2 | 15.0 ± 0.8 | -55.5 ± 0.8 | addition |
| CN1P[C@H]1O[C@]12CSP1CO2 | 34.0 ± 0.8 | -51.6 ± 0.8 | addition |

Reactions of C/C=C(\C)C1(C)COC1

| product | barrier (kcal/mol) | reaction energy (kcal/mol) | kind |
|---|---|---|---|
| C=C(C)/C(C)=C/C.C=O | 66.0 ± 0.4 | +5.2 ± 0.4 | retro-[2+2] cycloaddition |

Reactions of O=C1CCC1(Cl)N=S

| product | barrier (kcal/mol) | reaction energy (kcal/mol) | kind |
|---|---|---|---|
| O=C(Cl)CCC#[N+][S-] | 19.4 ± 2.1 | -27.9 ± 2.1 |  |
| O=C1CCC(Cl)=NS1 | 19.6 ± 2.1 | -48.0 ± 2.1 | [1,3] shift of a group |
| O=C=CC/C(Cl)=N\S | 22.2 ± 2.1 | -17.2 ± 2.1 |  |

Reactions of C[C@]1(N)CSC[C@@H]1CN

| product | barrier (kcal/mol) | reaction energy (kcal/mol) | kind |
|---|---|---|---|
| C=C(CN)C(C)(N)CS | 69.2 ± 0.6 | +19.5 ± 0.6 |  |
| C=C1CSCC1(C)N.N | 70.0 ± 0.6 | +13.4 ± 0.6 | loss of ammonia |
| C=C1CSCC1CN.N | 75.8 ± 0.6 | +17.4 ± 0.6 | loss of ammonia |
| CSCC(CN)C(C)=N | 95.4 ± 0.6 | +12.2 ± 0.6 |  |
| CC(=N)CSCCCN | 100.8 ± 0.7 | +11.7 ± 0.6 |  |

Reactions of C#CC1(C)CCOSC1

| product | barrier (kcal/mol) | reaction energy (kcal/mol) | kind |
|---|---|---|---|
| C#CC(C)(C=S)CCO | 67.9 ± 0.6 | +5.2 ± 0.6 |  |
| C#CC(C)(CS)CC=O | 68.8 ± 2.1 | -6.3 ± 0.6 |  |
| C#C.C=C1CCOSC1 | 101.7 ± 0.7 | +27.1 ± 0.6 | loss of acetylene |
| C=C1[C@H]2COSC[C@@]12C | 105.2 ± 0.7 | +5.6 ± 0.6 |  |
| C=C1[C@H]2SOCC[C@@]12C | 105.8 ± 0.7 | +7.4 ± 0.6 |  |

Reactions of NC(=O)N1CN1.NC1=CCC1=O

| product | barrier (kcal/mol) | reaction energy (kcal/mol) | kind |
|---|---|---|---|
| N=C1C(=O)C[C@H]1[C@@](N)(O)N1CN1 | 33.9 ± 0.8 | +5.3 ± 0.8 | addition |
| N=C(OC1(N)CCC1=O)N1CN1 | 42.0 ± 0.8 | +4.2 ± 0.8 | addition |
| N[C@H]1C(=O)C[C@@H]1NC(=O)N1CN1 | 67.0 ± 0.9 | -15.0 ± 0.8 | addition |
| N=C1C(=O)C[C@H]1O[C@@H](N)N1CN1 | 69.6 ± 0.8 | +19.1 ± 0.8 | addition |

Reactions of C=C1C=C(Cl)C1=S

| product | barrier (kcal/mol) | reaction energy (kcal/mol) | kind |
|---|---|---|---|
| C=C=CC(Cl)=C=S | 38.3 ± 0.5 | +15.9 ± 0.5 | ring opening |
| ClC1=C2SCC2=C1 | 81.8 ± 2.1 | +70.3 ± 0.5 | ring closure (ring of 4) |

Reactions of CC(P)CCl.S/C(Cl)=C1/CO1

| product | barrier (kcal/mol) | reaction energy (kcal/mol) | kind |
|---|---|---|---|
| C[C@H](CCl)P[C@](S)(Cl)[C@H]1CO1 | 63.2 ± 0.8 | -34.0 ± 0.8 | addition |

Reactions of C=C(C)/C(C(=O)F)=C(/C)N

| product | barrier (kcal/mol) | reaction energy (kcal/mol) | kind |
|---|---|---|---|
| CC(=N)C(C(=O)F)=C(C)C | 31.5 ± 0.7 | +4.8 ± 0.7 | [1,5] hydrogen shift |
| C=C1COC(F)/C1=C(\C)N | 104.7 ± 0.7 | +16.8 ± 0.7 |  |

Reactions of CC(C)(N)NBr

| product | barrier (kcal/mol) | reaction energy (kcal/mol) | kind |
|---|---|---|---|
| C/[NH+]=C(\C)N.[Br-] | 45.2 ± 0.5 | -32.9 ± 0.5 | loss of bromide |
| CNC(C)(N)Br | 46.6 ± 0.5 | -19.8 ± 0.4 |  |
| CC(C)=NBr.N | 49.8 ± 0.4 | +7.2 ± 0.4 | loss of ammonia |
| CC(C)=N.NBr | 54.8 ± 0.4 | +16.6 ± 0.4 |  |
| C=C(C)N.NBr | 56.7 ± 0.4 | +20.4 ± 0.4 |  |
| C.CC(=N)NBr | 95.3 ± 0.5 | +12.1 ± 0.4 | loss of methane |